Computed reactions, easiest found (electronic energies, gas phase; reactants and products apart; closed-shell steps only; machine-learned potential)

Reactions of O/C(F)=C/OP.SC1CCSC1

| product | barrier (eV) | reaction energy (eV) |
|---|---|---|
| O=C(F)COP.SC1CCSC1 | 1.61 ± 0.04 | -1.06 ± 0.04 |
| O[C@@H](F)[C@H](OP)S[C@@H]1CCSC1 | 1.90 ± 0.04 | -1.38 ± 0.04 |
| O[C@@](F)(COP)S[C@@H]1CCSC1 | 1.91 ± 0.04 | -1.31 ± 0.04 |
| O[C@@H](F)[C@H](OP)S[C@H]1CCSC1 | 2.00 ± 0.09 | -1.27 ± 0.04 |

---

Reactions of BNC1=C=NCC1

| product | barrier (eV) | reaction energy (eV) |
|---|---|---|
| BNC1(C#N)CC1 | 0.82 ± 0.09 | -2.40 ± 0.09 |
| BN=C1C=NCC1 | 1.26 ± 0.09 | -2.52 ± 0.09 |
| B1NC12C=NCC2 | 1.30 ± 0.09 | -1.74 ± 0.09 |

---

Reactions of C#CC(=N)SCC

| product | barrier (eV) | reaction energy (eV) |
|---|---|---|
| C#CC(N)=S.C=C | 2.03 ± 0.02 | 0.76 ± 0.02 |
| C=C=C=N.CC=S | 2.08 ± 0.02 | 1.48 ± 0.02 |
| C=C1N=C1SCC | 3.90 ± 0.02 | 0.57 ± 0.02 |

---

Reactions of C=C=NSC(C)(C)C

| product | barrier (eV) | reaction energy (eV) |
|---|---|---|
| C=C(C)C.C=CN=S | 2.50 ± 0.02 | 1.41 ± 0.09 |
| CC1(C)CC2CN2S1 | 3.17 ± 0.02 | -0.13 ± 0.02 |